Calculated reaction path (gas phase, electronic energies; machine-learned potential, ±0.6 kcal/mol)

C=NC(C)(CC)OCC → CC/C(C)=N/C.CC=O (loss of acetaldehyde)

Start (Å)
C 2.16 1.33 -0.64
N 0.93 1.02 -0.64
C 0.47 0.01 0.32
C 0.65 0.53 1.74
C 1.18 -1.32 0.14
C 1.00 -1.93 -1.24
O -0.89 -0.26 0.05
C -1.78 0.84 0.13
C -3.11 0.39 -0.45
H 2.50 2.07 -1.36
H 2.90 0.91 0.03
H 1.71 0.59 1.99
H 0.16 -0.14 2.44
H 0.22 1.53 1.86
H 0.80 -2.00 0.90
H 2.24 -1.17 0.35
H 1.38 -1.27 -2.02
H 1.54 -2.88 -1.31
H -0.05 -2.12 -1.44
H -1.37 1.68 -0.43
H -1.91 1.15 1.17
H -3.49 -0.47 0.10
H -3.83 1.20 -0.38
H -2.99 0.11 -1.49

Saddle point (Å), 41.8 kcal/mol above the start
C 0.66 1.81 -0.48
N 1.00 0.53 -0.72
C 0.91 -0.29 0.34
C 1.22 0.15 1.75
C 1.19 -1.74 0.08
C 0.86 -2.20 -1.33
O -0.93 -0.35 0.46
C -1.53 0.80 0.39
C -2.62 0.93 -0.65
H 0.62 2.46 -1.35
H 0.96 2.32 0.44
H 2.29 0.34 1.84
H 0.95 -0.65 2.44
H 0.68 1.05 2.05
H 0.62 -2.31 0.81
H 2.24 -1.91 0.30
H 1.45 -1.67 -2.07
H 1.05 -3.27 -1.43
H -0.19 -2.02 -1.55
H -0.63 1.64 -0.13
H -1.70 1.33 1.34
H -3.46 0.29 -0.38
H -2.98 1.96 -0.72
H -2.24 0.61 -1.62

Product (Å), -1.3 kcal/mol from the start
C 0.51 2.35 -0.07
N 0.61 0.99 -0.58
C 1.04 0.10 0.23
C 1.43 0.34 1.66
C 1.18 -1.32 -0.25
C 0.96 -1.53 -1.74
O -1.65 -0.86 1.62
C -2.20 -0.12 0.84
C -2.54 -0.47 -0.57
H 0.31 3.02 -0.90
H 1.42 2.68 0.43
H 2.40 0.85 1.70
H 1.52 -0.59 2.20
H 0.70 0.97 2.17
H 0.49 -1.93 0.34
H 2.18 -1.67 0.03
H 1.66 -0.94 -2.32
H 1.07 -2.58 -2.00
H -0.04 -1.21 -2.03
H -0.32 2.44 0.64
H -2.47 0.90 1.16
H -3.60 -0.29 -0.75
H -1.97 0.18 -1.23
H -2.29 -1.51 -0.78

Bond lengths, start to saddle to product (Å; atoms in order): C3–O7 1.41, 1.85, 3.18; C8–H20 1.09, 1.34, 3.19; C1–H20 3.55, 1.35, 1.09